Isomers by computed energy, kcal/mol (gas phase, electronic energies; best shapes found; ±0.6 kcal/mol)

| isomer | energy |
|---|---|
| C=CCN1CSNC1O | 0.0 |
| C1CON2CN(C1)CS2 | 27.5 |
| C=CCN1CSN(O)C1 | 34.7 |
| C=CCN(CS)CN=O | 49.9 |

---

| isomer | energy |
|---|---|
| C[SiH2]O[SiH2]c1ccc(C)cc1 | 0.0 |
| Cc1ccc([SiH2]OC[SiH3])cc1 | 54.5 |
| CC1=CCC2=CC1[SiH2]CO[SiH2]2 | 77.4 |
| CC1=C[C@@H]2C(=CC1)[Si@H]2OC[SiH3] | 110.8 |

---

| isomer | energy |
|---|---|
| OC1CCC(S)=C1S | 0.0 |
| O[C@@H]1CCC(=S)[C@H]1S | 1.7 |
| O[C@@H]1CC[C@@]2(S)S[C@@H]12 | 2.1 |
| O[C@@H]1CC=C(S)[C@H]1S | 3.7 |
| O=CCC/C(S)=C\S | 12.4 |
| S[C@H]1[C@H]2CC[C@]1(S)O2 | 21.1 |

---

| isomer | energy |
|---|---|
| C[C@@H]1C(=O)CO[C@H]1Br | 0.0 |
| C=CC(=O)COCBr | 21.6 |
| C=C/C(O)=C\OCBr | 31.3 |
| C=C=C(O)COCBr | 46.9 |

---

| isomer | energy |
|---|---|
| C[SiH](O)OCc1cccs1 | 0.0 |
| OC[SiH2]OCc1cccs1 | 54.7 |
| OC[Si@@H]1OC[C@H]2SC=C[C@@H]21 | 59.3 |
| C1=C[C@@H]2OC[SiH2]OC[C@H]2S1 | 64.3 |
| OC[SiH2]O/C=C1\C=CCS1 | 69.7 |
| O[C@@H]1[SiH2]OC[C@@H]2C=C[C@@H]1S2 | 106.2 |
| O[C@@H]1[SiH2]OC[C@H]2C=C[C@H]1S2 | 106.7 |

---

| isomer | energy |
|---|---|
| CN1OC(=O)CC1O | 0.0 |
| C/[N+]([O-])=C/CC(=O)O | 0.1 |
| CO/N=C\CC(=O)O | 2.6 |
| CN(O)/C=C\C(=O)O | 2.7 |
| C=CN(C)OC(=O)O | 9.2 |
| [CH2-]/[N+](O)=C/CC(=O)O | 36.5 |
| [CH]N(C)OCC(=O)O | 48.0 |